Isomers, calculated energies in kcal/mol (gas phase, electronic energies; best shapes found; machine-learned potential, ±0.6 kcal/mol)

CC1CCN(C)CC1=O  0.0
CC1CCN(C)C=C1O  9.4
CCCCN(C)C=C=O  32.4
CC1C[CH-][NH+](C)C=C1O  71.8

---

C[C@@]1(C=O)CC[Si@H](O)C1  0.0
CCC1(C)C[SiH2]OC1=O  0.5
C[C@@]12CC[Si@@H](C1)O[C@H]2O  6.7
CC1(C(=O)O)CC[SiH2]C1  20.2